Easiest computed reactions found for CC#CC1=CC1, by partner (gas phase, electronic energies; relative to separate molecules; closed-shell steps only)

methylborane: CB/C(=C/C)C1=CC1, barrier -6 ± 3 kJ/mol, ΔE -208 ± 2 kJ/mol
2-methoxybutadiene: CC#C[C@]12CC=C(OC)C[C@H]1C2, barrier 69 ± 2 kJ/mol, ΔE -285 ± 2 kJ/mol
hydrogen bromide: CC#CC1(Br)CC1, barrier 88 ± 9 kJ/mol, ΔE -168 ± 2 kJ/mol
1,3-butadiene: CC1=C(C2=CC2)CC=CC1, barrier 102 ± 2 kJ/mol, ΔE -248 ± 2 kJ/mol
methylenetrimethylphosphorane: CC1=C(C2=CC2)CP1(C)(C)C, barrier 110 ± 3 kJ/mol, ΔE -109 ± 3 kJ/mol
nitric acid: CC#C[C@]12C[C@H]1ON(O)O2, barrier 112 ± 3 kJ/mol, ΔE -104 ± 3 kJ/mol
hydrogen chloride: CC#CC1(Cl)CC1, barrier 120 ± 2 kJ/mol, ΔE -159 ± 2 kJ/mol
methyl vinyl ether: CO[C@H]1C[C@@H]2CC2=C=C1C, barrier 125 ± 2 kJ/mol, ΔE -79 ± 2 kJ/mol
hydroxylamine: C/C(=[C-]/C1=CC1)[NH2+]O, barrier 129 ± 2 kJ/mol, ΔE 105 ± 2 kJ/mol
imidazole: CC1=C(C2=CC2)[C@H]2N=C[C@@H]1N2, barrier 132 ± 3 kJ/mol, ΔE -38 ± 3 kJ/mol
methanethiol: CC=C=C1CC1SC, barrier 136 ± 3 kJ/mol, ΔE -148 ± 2 kJ/mol
hydrogen sulfide: CC=C=C1CC1S, barrier 168 ± 2 kJ/mol, ΔE -132 ± 2 kJ/mol
ethanol: CCOC(C)=C=C1CC1, barrier 209 ± 2 kJ/mol, ΔE -110 ± 2 kJ/mol
methyl hydroperoxide: COOC(C)=C=C1CC1, barrier 213 ± 2 kJ/mol, ΔE -128 ± 2 kJ/mol